Lowest calculated barriers found (gas phase, no zero-point energy; products apart, ions in contact; machine-learned potential)

Reactant: CN(C)CC(CC(=O)O)N=O
Product: C[NH+](C)C/C(CC(=O)O)=N/[O-]
Reaction energy: 52 ± 3 kJ/mol
Barrier: 182 ± 3 kJ/mol

Reactant: CN(C)CC(CC(=O)O)N=O
Product: C[N+](C)=CC(CC(=O)O)N[O-]
Reaction energy: 97 ± 9 kJ/mol
Barrier: 186 ± 3 kJ/mol

Reactant: CN(C)CC(CC(=O)O)N=O
Product: CN(C)CC(/C=C(\[O-])O)[NH+]=O
Reaction energy: 129 ± 3 kJ/mol
Barrier: 188 ± 3 kJ/mol

Reactant: CN(C)CC(CC(=O)O)N=O
Product: C=C([O-])O.CN(C)CC=[N+]=O
Reaction energy: 247 ± 9 kJ/mol
Barrier: 268 ± 9 kJ/mol

Reactant: CN(C)CC(CC(=O)O)N=O
Product: CN(C)C/C(CC(=O)O)=N\O
Reaction energy: -69 ± 3 kJ/mol
Barrier: 269 ± 3 kJ/mol

Reactant: CN(C)CC(CC(=O)O)N=O
Product: CN(C)CCCC(=O)ON=O
Reaction energy: 66 ± 3 kJ/mol
Barrier: 306 ± 3 kJ/mol

Reactant: CN(C)CC(CC(=O)O)N=O
Product: CN(C)CC(C=C(O)O)N=O
Reaction energy: 108 ± 3 kJ/mol
Barrier: 319 ± 3 kJ/mol

Reactant: CN(C)CC(CC(=O)O)N=O
Product: CC(CN(C)C)N=O.O=C=O
Reaction energy: -20 ± 3 kJ/mol
Barrier: 329 ± 3 kJ/mol

Reactant: C=C(C)CCN=O
Product: C=NOCC(=C)C
Reaction energy: -19 ± 2 kJ/mol
Barrier: 140 ± 2 kJ/mol

Reactant: C=C(C)CCN=O
Product: CC1(C)CC=NO1
Reaction energy: -131 ± 2 kJ/mol
Barrier: 206 ± 2 kJ/mol

Reactant: C=C(C)CCN=O
Product: C=C(C)C/C=N/O
Reaction energy: -69 ± 2 kJ/mol
Barrier: 256 ± 2 kJ/mol

Reactant: O=NC(CCCO)Cc1ccccc1
Product: C=CCO.O/N=C\Cc1ccccc1
Reaction energy: 46 ± 4 kJ/mol
Barrier: 203 ± 4 kJ/mol